Loss of methylamine: 10 computed examples (gas phase, electronic energies; products apart; closed-shell steps only; from a machine-learned potential)

reaction energy, barrier in kcal/mol
CNCC(=C=N)NC>>C=C(C#N)NC.CN  -11 ± 1  36 ± 1
CNC(C)(O)CCP>>CC(=O)CCP.CN  +9 ± 1  39 ± 1
CB(N)C(N)CN>>CB(N)C=N.CN  +23 ± 1  69 ± 2
C=C(CN=O)C(C)NC>>C=CC(=C)CN=O.CN  +18 ± 1  69 ± 1
CNC(C)(CN)CCCS>>C/C(=C/CCS)CN.CN  +19 ± 1  71 ± 1
CNC(C)(CN)CCCS>>C/N=C(\C)CCCS.CN  +15 ± 1  76 ± 2
CNC(C)(CN)CCCS>>C/C(=C\N)CCCS.CN  +14 ± 1  76 ± 1
CNC(C)(CN)CCCS>>CN.CN/C(C)=C/CCS  +19 ± 1  105 ± 1
CNC(C)(CN)CCCS>>C=C(CCCS)NC.CN  +19 ± 1  107 ± 1
CC(F)CC(C)(C)CN>>CC(C)=CC(C)F.CN  +25 ± 1  107 ± 1